Easiest reactions found, calculated (gas phase, electronic energies; products apart; machine-learned potential, ±0.5 kcal/mol)

**ON(CF)C(=S)S**
- O[NH+](CF)C(=S)[S-]: energy change 12.3 kcal/mol, barrier 35.6 kcal/mol  ([1,3] hydrogen shift)
- FCN1SC1=S.O: energy change 6.4 kcal/mol, barrier 35.7 kcal/mol  (loss of water)
- O/N=C(\S)SCF: energy change 3.9 kcal/mol, barrier 61.9 kcal/mol  ([1,3] shift of a group)
- F/C=N\C(=S)S.O: energy change -19.9 kcal/mol, barrier 75.3 kcal/mol  (loss of water)